Calculated reactions (electronic energies, gas phase; relative to separate molecules; closed-shell steps only; machine-learned potential)

reaction, barrier (kcal/mol)
CN(C)C.COC(=O)C1=CC1>>COC(=O)C1([N+](C)(C)C)[CH-]C1,17 ± 1
C1=C(Oc2ccccc2)C1.CN(C)C>>C=C(CCN(C)C)Oc1ccccc1,37 ± 1
CN(C)C.COCC1=CC1>>C=C(CCN(C)C)COC,77 ± 1
CN(C)C.COCC1=CC1>>CNC.COCC1=C(C)C1,89 ± 1
CC(=O)CC1=CC1.CN(C)C>>CC(=O)CC1(CN(C)C)CC1,46 ± 2
C1=CC1.CN(C)C>>[CH2-]/C=C\[N+](C)(C)C,38 ± 1
C1=CC1.CN(C)C>>CN(C)CC1CC1,45 ± 2
C1=CC1.CN(C)C>>C=CCCN(C)C,76 ± 1
CN(C)C.[SiH3]C1=CC1>>C/C=[C-]\[SiH2][N+](C)(C)C,45 ± 2
CN(C)C.[SiH3]C1=CC1>>CN(C)C[C@@H]1C[C@H]1[SiH3],48 ± 1
CN(C)C.[SiH3]C1=CC1>>C.CN(C)[SiH2]C1=CC1,77 ± 1
CN(C)C.[SiH3]C1=CC1>>CN(C)CC1([SiH3])CC1,78 ± 1